Calculated start, saddle point and product (gas phase, electronic energies; machine-learned potential, ±0.3 kcal/mol)

CC1=COCC(C)C1 → C=C(C)C=O.C=CC (retro-[4+2] cycloaddition)

Reactant (Å):
C 1.4 0.2 -2.4
C 1.0 -0.0 -1.0
C 1.8 -0.4 -0.0
O 1.5 -0.6 1.3
C 0.3 -0.1 1.7
C -0.8 -0.4 0.7
C -2.2 0.1 1.2
C -0.5 0.2 -0.7
H 0.9 -0.5 -3.1
H 1.2 1.2 -2.7
H 2.5 -0.0 -2.5
H 2.9 -0.6 -0.2
H 0.4 1.0 1.7
H 0.1 -0.4 2.7
H -0.9 -1.5 0.6
H -2.4 -0.4 2.2
H -3.0 -0.1 0.5
H -2.1 1.2 1.4
H -1.1 -0.3 -1.4
H -0.7 1.2 -0.7

Transition state (Å), 56.7 kcal/mol above it:
C 1.3 -0.6 -2.3
C 1.0 0.3 -1.1
C 2.0 0.4 -0.1
O 1.7 0.8 1.1
C 0.1 -0.4 1.8
C -0.9 -0.5 0.8
C -2.2 0.2 1.1
C -0.3 0.7 -0.7
H 0.6 -1.5 -2.3
H 1.1 0.0 -3.2
H 2.3 -0.9 -2.3
H 3.0 -0.0 -0.2
H -0.0 0.3 2.6
H 0.8 -1.1 1.9
H -0.9 -1.4 0.3
H -2.9 -0.4 1.7
H -2.8 0.3 0.1
H -2.1 1.2 1.5
H -1.1 0.5 -1.4
H -0.3 1.5 -0.1

Product (Å), at 26.7 kcal/mol:
C 0.9 -0.1 -2.1
C 0.5 1.1 -1.2
C 1.3 1.2 0.1
O 1.0 1.9 1.0
C 0.6 -1.6 1.8
C -0.6 -1.7 1.2
C -1.7 -0.6 1.2
C -0.5 2.0 -1.4
H 0.7 -1.0 -1.6
H 0.3 -0.1 -3.0
H 1.9 -0.0 -2.4
H 2.1 0.5 0.2
H 0.9 -0.7 2.4
H 1.3 -2.4 1.7
H -0.8 -2.5 0.6
H -2.5 -1.0 1.8
H -2.0 -0.3 0.2
H -1.3 0.3 1.8
H -1.0 1.9 -2.3
H -0.6 2.7 -0.7

Bond lengths, start to saddle to product (Å; atoms in order): O4-C5 1.42, 2.19, 3.60; C6-C8 1.52, 2.00, 4.44